Addition: 15 computed examples (gas phase, electronic energies; relative to separate molecules; closed-shell steps only)

barrier in kJ/mol
- C=[O+][O-].CC(=O)Cc1ccco1 → C=C(Cc1ccco1)OCOO: 28 ± 2
- BC.Brc1ccco1 → CBC1C=C(Br)OC1: 32 ± 2
- N.O=CC=O → NC(O)C=O: 101 ± 1
- BCC=O.C=NCC#CS → BCC(O)C(S)=C=CN=C: 125 ± 3
- Brc1ccco1.Oc1ccccc1 → O=C1C=CC=C[C@H]1[C@H]1C=CO[C@@H]1Br: 168 ± 4
- Br.N#Cc1ccc(-c2ccco2)cc1 → N#CC1=CCC(Br)(c2ccco2)C=C1: 177 ± 4
- NC(=O)C=O.c1ccoc1 → N=C(C=O)OC1CC=CO1: 194 ± 3
- C=O.Nc1ccccc1 → NC1=CCC=CC1C=O: 227 ± 3
- CC(=O)O.FCc1ccco1 → C=C(O)OC1C=C(CF)OC1: 232 ± 3
- C=CC(=C)C.COC(=O)C=O → CC(C)=CCCOC(=O)C=O: 238 ± 9
- C=CN(C)C.CC(=O)c1ccco1 → C=C(N(C)C)C1(C(C)=O)C=CCO1: 254 ± 4
- CCO.O=Cc1ccccc1 → CCOC1CC=CC=C1C=O: 267 ± 2
- CP(C)C.O=CCF → CP(C)CC(O)CF: 288 ± 2
- CCO.O=Cc1ccccc1 → O=CC1=CC(CCO)C=CC1: 335 ± 2
- C#N.CP(C)c1ccco1 → CP(C)c1cc(C=N)co1: 408 ± 9